Computed reactions, easiest found (electronic energies, gas phase; products apart; closed-shell steps only)

Start: CC/C=C(/CC)C(C)=S
→ CCC1=C(C)SC(C)C1: energy change -19.4 ± 0.7 kcal/mol, barrier 57.9 ± 0.8 kcal/mol
→ CCCC1(C(C)=S)CC1: energy change 5.0 ± 0.6 kcal/mol, barrier 76.4 ± 2.1 kcal/mol

---

Start: COCNC(C)F
→ C/C=N\COC.F: energy change 18.0 ± 0.5 kcal/mol, barrier 39.7 ± 0.5 kcal/mol  (loss of hydrogen fluoride)
→ C/C=N/COC.F: energy change 14.7 ± 0.5 kcal/mol, barrier 41.6 ± 0.5 kcal/mol  (loss of hydrogen fluoride)
→ C=CNCOC.F: energy change 18.1 ± 0.5 kcal/mol, barrier 44.2 ± 0.5 kcal/mol  (loss of hydrogen fluoride)
→ C=NC(C)F.CO: energy change 17.5 ± 0.5 kcal/mol, barrier 57.1 ± 0.5 kcal/mol  (loss of methanol)
→ C=O.CNC(C)F: energy change 12.6 ± 0.5 kcal/mol, barrier 76.8 ± 0.5 kcal/mol  (loss of formaldehyde)

---

Start: CCC/N=N\C=O
→ CC/C=N/N=C\O: energy change -20.3 ± 0.5 kcal/mol, barrier 29.8 ± 0.6 kcal/mol  ([1,5] hydrogen shift)
→ C=C.C=NNC=O: energy change 4.9 ± 0.5 kcal/mol, barrier 48.9 ± 0.5 kcal/mol  (loss of ethylene)
→ CC/C=N/N=C=O.[H][H]: energy change 5.8 ± 0.5 kcal/mol, barrier 50.0 ± 0.5 kcal/mol  (loss of hydrogen)
→ C=N/N=C\OCC: energy change 1.0 ± 0.5 kcal/mol, barrier 66.9 ± 0.5 kcal/mol  ([1,5] shift of a group)
→ C=NN=C=O.CC: energy change -2.5 ± 0.5 kcal/mol, barrier 71.5 ± 0.5 kcal/mol  (loss of ethane)